Loss of hydrogen, calculated barrier (gas phase, no zero-point energy; closed-shell steps only)

barrier in kJ/mol
O=C(CO)C[SiH3] → O=C1CO[SiH2]C1.[H][H]: 197 ± 2
C/C(O)=C/C(C)O → CC(=O)/C=C(\C)O.[H][H]: 240 ± 1
C=C(S)[SiH2]C(C)F → C=C1S[Si@@H]1[C@@H](C)F.[H][H]: 251 ± 2
C/C(O)=C(/C)C(N)N → C=C(C(C)=O)C(N)N.[H][H]: 267 ± 2
C/C=C(/C)COC → C=C/C(C)=C/OC.[H][H]: 268 ± 1
B[C@@H]1OCN(C)[C@@]1(C)N → CN1CO[C@H]2BN[C@@]21C.[H][H]: 277 ± 3
CC[C@@H](C)C[Si@@H](C)Cl → C[C@@H]1CC[Si@](C)(Cl)C1.[H][H]: 329 ± 2
F[SiH2]CSCBr → F/[SiH]=C/SCBr.[H][H]: 338 ± 2
CSCCCC(C)S → CSCCCC(C)=S.[H][H]: 348 ± 2
O=C(CO)CCO → O=CCC(=O)CO.[H][H]: 398 ± 1
O=C(CO)CC(F)F → O=CC(=O)CC(F)F.[H][H]: 416 ± 2
CN(C)CC(=O)CO → CN(C)CC(=O)C=O.[H][H]: 421 ± 2